Isomers, calculated energies in kcal/mol (gas phase, no zero-point energy; best shapes found; from a machine-learned potential, ±0.4 kcal/mol)

isomer,energy
CC(F)C=S,0.0
C/C(S)=C/F,0.7
F[C@@H]1C[C@@H]1S,13.1

---

isomer,energy
C=C1CC(C)=CC1(C)O,0.0
C=C(C)CC(=C)C(C)=O,4.8
C=C1C[C@@H](C)[C@@H]2O[C@]12C,10.3
C=C1C[C@@]2(C)[C@@H]1[C@]2(C)O,33.6